Calculated relative energies of isomers, kcal/mol (electronic energies, gas phase; best shapes found; machine-learned potential, ±2 kcal/mol)

C=C1C(=O)SN=C1F  0
O=C=C1CC(F)=NS1  18
O=C=C1CC1(F)N=S  70
FC1=NSOC#CC1  79